Computed reactions, easiest found (gas phase, electronic energies; products apart; ±0.8 kcal/mol)

Start: C=C=CC(=C=C(S)CC)SC
  C=C/C=C(/SC)C1=C(CC)S1   barrier 29 kcal/mol   energy change -5 kcal/mol
  C=C=C/C(=C\C(=S)CC)SC   barrier 38 kcal/mol   energy change -14 kcal/mol  ([1,3] hydrogen shift)
  C#C/C=C(\C=C(/S)CC)SC   barrier 40 kcal/mol   energy change -14 kcal/mol  ([1,5] hydrogen shift)
  C=C=C/C(=C/C(=S)CC)SC   barrier 40 kcal/mol   energy change -13 kcal/mol  ([1,3] hydrogen shift)
  C=C=CC#CC(S)CC.C=S   barrier 48 kcal/mol   energy change 32 kcal/mol
  C=C=C/C(=C\C(S)=C/C)SC   barrier 63 kcal/mol   energy change -11 kcal/mol  ([1,3] hydrogen shift)